Easiest reactions found, calculated (gas phase, no zero-point energy)

**F[C@@]1(Cl)[C@H]2C[C@H]2ON1Cl**
  O=CC[C@H]1N(Cl)[C@]1(F)Cl   barrier 30.1 ± 2.1 kcal/mol, energy change -29.3 ± 0.6 kcal/mol